Computed reactions and their energies (gas phase, no zero-point energy; closed-shell steps only; machine-learned potential, ±0.7 kcal/mol)

# C#CO[Si@H](C)[C@@H](O)F

| product | reaction energy (kcal/mol) | kind |
|---|---|---|
| C=C1O[C@@H](F)[Si@@H](C)O1 | -34.8 |  |

# CCC1=C[C@H](C)O[C@@H]2NC[C@H]12

| product | reaction energy (kcal/mol) | kind |
|---|---|---|
| C=N[C@@H]1C=C(CC)C[C@H](C)O1 | -5.8 |  |
| CCC1=C[C@H](C)O[C@@H]2[NH2+]C[C-]12 | 59.7 | hydrogen shift |

# ON=C=C(O)C#CCS

| product | reaction energy (kcal/mol) | kind |
|---|---|---|
| O/N=C/C(O)=C=C=CS | -17.3 | [1,5] hydrogen shift |